Loss of formaldehyde, calculated barrier and reaction energy (electronic energies, gas phase; products apart; closed-shell steps only; machine-learned potential)

barrier, reaction energy in kcal/mol
COc1ccon1 → C=O.c1cnoc1: 98 ± 2, +15 ± 1
NC(P)NCO → C=O.NC(N)P: 42 ± 1, +17 ± 1
C[C@H]1P[C@H](CO)CCC1=O → C=O.CC1PCCCC1=O: 89 ± 1, +18 ± 1
CNC1=CCC1(C)OC → C=O.CNC1=C(C)CC1: 50 ± 1, +13 ± 1
C=C(C(C)=O)C(C)(N=O)OC → C=O.CC(=O)/C(C)=C(/C)N=O: 50 ± 1, +7 ± 1
COCC(CN)CN → C=O.CC(CN)CN: 89 ± 2, +9 ± 1
C=C=C(F)O/C=C\OCO → C=C=C(F)O/C=C\O.C=O: 50 ± 1, +13 ± 1
CC(=N)C#CCCO → C=C=CC(C)=N.C=O: 49 ± 1, +19 ± 1
CCC(OC)P(O)F → C=O.CCCP(O)F: 82 ± 2, +9 ± 1
COC1(NC=O)C=CC1 → C=O.O=CNC1=CCC1: 48 ± 1, +10 ± 1
COC1(C)OCCC1=S → C=O.CC1=C(S)CCO1: 39 ± 1, +15 ± 1
C=C(C)C(Br)(CO)C(C)=O → C=O.CC(=O)C(Br)=C(C)C: 48 ± 1, +21 ± 1
CC(F)C(=N)CO → C=O.CC(F)C=N: 102 ± 1, +25 ± 1
NC1COCOC1 → C=O.NC1COC1: 83 ± 1, +39 ± 1